Lowest calculated barriers found (electronic energies, gas phase; relative to separate molecules; products apart, ions in contact)

{"reactant": "CC[SiH](CO)SN", "reactions_kcal_mol": [{"product": "CC[SiH](O)CSN", "barrier": 50.0, "reaction_energy": -28.3, "error": 0.5}, {"product": "CCS[SiH](N)CO", "barrier": 62.6, "reaction_energy": -27.8, "error": 2.1}, {"product": "CC.OC[SiH]1NS1", "barrier": 70.5, "reaction_energy": 23.9, "error": 0.5, "type": "loss of ethane"}, {"product": "CC[SiH]1NS1.CO", "barrier": 73.7, "reaction_energy": 19.4, "error": 0.5, "type": "loss of methanol"}, {"product": "C=O.CC.N[S+]=[SiH-]", "barrier": 75.3, "reaction_energy": 59.7, "error": 0.5}]}

---

{"reactant": "COOOC1([SiH3])NCOO1", "reactions_kcal_mol": [{"product": "C=O.COOOC(=N)O[SiH3]", "barrier": 25.9, "reaction_energy": -69.3, "error": 0.7, "type": "loss of formaldehyde"}, {"product": "CO[SiH3].[O-]OC1=[NH+]COO1", "barrier": 32.6, "reaction_energy": -39.4, "error": 0.7}]}

---

{"reactant": "CC#CBC(C)O", "reactions_kcal_mol": [{"product": "CC#C[BH2-]CC=[OH+]", "barrier": 30.1, "reaction_energy": 22.2, "error": 0.5}, {"product": "C=CBC#CC.O", "barrier": 67.0, "reaction_energy": 8.2, "error": 0.5, "type": "loss of water"}]}

---

{"reactant": "C=NC(=C)CN", "reactions_kcal_mol": [{"product": "NCC1=NCC1", "barrier": 39.5, "reaction_energy": 1.0, "error": 0.4, "type": "ring closure (ring of 4)"}, {"product": "C=C1CNCN1", "barrier": 51.6, "reaction_energy": -10.9, "error": 0.4}, {"product": "NCN=C1CC1", "barrier": 56.7, "reaction_energy": 17.1, "error": 0.4}, {"product": "C=C1C(N)N1C", "barrier": 57.0, "reaction_energy": 20.3, "error": 0.4}, {"product": "C/N=C1/CC1N", "barrier": 58.2, "reaction_energy": 19.5, "error": 0.4}, {"product": "C=C=NC.C=N", "barrier": 60.5, "reaction_energy": 28.6, "error": 0.5}, {"product": "C=N.C=[C-][NH+]=C", "barrier": 73.8, "reaction_energy": 72.8, "error": 0.4}, {"product": "CC1=NCNC1", "barrier": 75.3, "reaction_energy": -20.3, "error": 0.4}]}

---

{"reactant": "CC(C#CS)CS", "reactions_kcal_mol": [{"product": "C=S.CC=C=CS", "barrier": 44.1, "reaction_energy": 27.4, "error": 0.5}, {"product": "CC(C=C=S)CS", "barrier": 45.2, "reaction_energy": -12.4, "error": 0.5}, {"product": "C[C@@H]1CS[C@H]1[C]S", "barrier": 46.3, "reaction_energy": 25.8, "error": 0.5}, {"product": "CC1C=C(S)SC1", "barrier": 58.8, "reaction_energy": -33.4, "error": 0.5}, {"product": "CC1CSC=C1S", "barrier": 59.0, "reaction_energy": -33.9, "error": 0.5}]}

---

{"reactant": "NC1(Br)NCON1S", "reactions_kcal_mol": [{"product": "NC(Br)(N=S)NCO", "barrier": 38.4, "reaction_energy": -14.8, "error": 2.1}, {"product": "Br.N=C1NCO[NH+]1[S-]", "barrier": 52.4, "reaction_energy": 26.0, "error": 0.6, "type": "loss of hydrogen bromide"}, {"product": "C=NC(N)(Br)N(O)S", "barrier": 64.3, "reaction_energy": 13.7, "error": 0.6}, {"product": "C=N/C(N)=[N+](\\O)S.[Br-]", "barrier": 72.0, "reaction_energy": 5.6, "error": 0.6, "type": "loss of bromide"}]}

---

{"reactant": "CC(=N)CN=O.O[C@@H]1N=C[C@H]1F", "reactions_kcal_mol": [{"product": "C[C@@](N)(CN=O)O[C@@H]1N=C[C@H]1F", "barrier": 24.4, "reaction_energy": -16.7, "error": 0.8, "type": "addition"}, {"product": "C[C@](N)(CN=O)N1C=C(F)[C@@H]1O", "barrier": 41.5, "reaction_energy": -8.6, "error": 0.9, "type": "addition"}]}

---

{"reactant": "O=CN1[C@@H]2CC[C@H]1C2", "reactions_kcal_mol": [{"product": "O/C=N\\C1CC=CC1", "barrier": 54.0, "reaction_energy": -5.4, "error": 0.6}, {"product": "O/C=N\\C1C=CCC1", "barrier": 56.7, "reaction_energy": -4.2, "error": 0.6}, {"product": "C1=N[C@@H]2CC[C@@H](C2)O1", "barrier": 64.2, "reaction_energy": -17.5, "error": 0.6, "type": "[1,3] shift of a group"}, {"product": "O/C=N/C1CC=CC1", "barrier": 73.1, "reaction_energy": -8.5, "error": 0.6}]}